Addition, calculated (gas phase, electronic energies; relative to separate molecules; closed-shell steps only; ±0.8 kcal/mol)

barrier in kcal/mol
C=C1CNCP1.OC1=NCC1=S → OC1=NCC1SCC1=CNCP1: 15.1
CC(=O)CF.CC1(OP)CO1 → C[C@@H](CF)OPO[C@]1(C)CO1: 49.1
C=C=C=COC.N#COC(=N)S → C=C=CC(NC(=S)OC#N)OC: 15.3
C1=COOOC1.CC(S)SN → C[C@@H](S)SN[C@H]1CCOOO1: 58.1
CC1ON[SiH2]1.S=C1C=NPC1 → CC1ON(SC2=CNPC2)[SiH2]1: 42.6
NC1C(F)=C1Cl.S=CNS → N[C@@H]1[C@H](Cl)[C@@]1(F)S/C=N/S: 15.1
CP(C)CC=N.NC(=S)C1=CC1 → CP(CC=N)CC1C/C1=C(\N)S: 46.5
C#COCBO.N#CC(N)O → C=C(NC(O)C#N)OCBO: 51.5
C#CC#CSC.CC(=N)OCO → C=C(C#CSC)OCOC(C)=N: 59.3
COC(=S)CBr.COCC(=O)O → COCC(=O)OSC(CBr)OC: 57.0